Loss of methylamine, calculated reaction energy and barrier (gas phase, no zero-point energy; products apart; closed-shell steps only; from a machine-learned potential)

(reaction energy, barrier; kJ/mol)
- CN[C@](C)(O)[C@@H](C)OC → CN.COC(C)C(C)=O: 49 ± 3, 153 ± 3
- C#C[C@H](NC)NO[C@H](C)S → C#C/C=N/OC(C)S.CN: 33 ± 3, 224 ± 3
- CC[C@](Cl)(N=S)[C@@H](N)NC → CCC(Cl)(C=N)N=S.CN: 88 ± 9, 235 ± 9
- CN[C@H]1C[C@@H](S)C[Si@@H]1C → CN.C[Si@@H]1C=C[C@@H](S)C1: 55 ± 3, 272 ± 3
- CNCC1CCC(C)=N1 → C=C1CCC(C)=N1.CN: 66 ± 3, 280 ± 3
- CNC(C)C(=S)Cl → C=CC(=S)Cl.CN: 84 ± 2, 285 ± 2
- CCOC(S)(CN)CCF → CCOC(=S)CCF.CN: 34 ± 3, 286 ± 3